Calculated reactions (gas phase, no zero-point energy; relative to separate molecules; closed-shell steps only; from a machine-learned potential)

C/C(O)=C1\CO1.C/N=C(\F)CS

| product | barrier (kJ/mol) | kind |
|---|---|---|
| C=N[C@@](F)(CS)[C@@]1([C@@H](C)O)CO1 | 163 ± 4 | addition |

CSC1=C(C(=O)S)C1F

| product | barrier (kJ/mol) | kind |
|---|---|---|
| CSC1=C(C(O)=S)C1F | 137 ± 3 | [1,3] hydrogen shift |
| CS/C(=C\F)C1SC1=O | 197 ± 3 |  |
| C/[S+]=C1\[C@@H](F)[C@@H]1C(=O)[S-] | 207 ± 9 | [1,3] hydrogen shift |
| CO/C(S)=C1\C(=S)C1F | 251 ± 3 | [1,5] shift of a group |
| CSC1=C(F)C/1=C(\O)S | 301 ± 3 | [1,5] hydrogen shift |
| CSC1=C(F)C1=C=O.S | 312 ± 3 | loss of hydrogen sulfide |

FC(F)(F)CCCl.[SiH4]

| product | barrier (kJ/mol) | kind |
|---|---|---|
| CCC(F)(F)F.[SiH3]Cl | 306 ± 2 |  |
| FC(F)(F)C([SiH3])CCl.[H][H] | 337 ± 2 |  |
| FC(F)CCCl.F[SiH3] | 341 ± 3 |  |
| FC(F)(F)CC([SiH3])Cl.[H][H] | 344 ± 2 |  |
| Cl.FC(F)(F)CC[SiH3] | 352 ± 9 |  |

C=CC(=O)C(N)(O)CO

| product | barrier (kJ/mol) | kind |
|---|---|---|
| C=CC(=O)C(=O)CO.N | 168 ± 3 | loss of ammonia |
| C=C/C(O)=C(/N)O.C=O | 179 ± 3 | loss of formaldehyde |
| C=C[C@@]1(O)OC[C@@]1(N)O | 239 ± 3 |  |
| NC1(O)COCCC1=O | 239 ± 3 |  |
| C=CC(=O)/C(N)=C/O.O | 250 ± 3 | loss of water |
| C=CC(=O)C(=N)CO.O | 254 ± 3 | loss of water |
| CC=C=O.N=C(O)CO | 265 ± 3 |  |

CC(Cl)CF.[SiH4]

| product | barrier (kJ/mol) | kind |
|---|---|---|
| CC(C)Cl.F[SiH3] | 290 ± 2 |  |

CCS/N=C/O.NBC1=CC1

| product | barrier (kJ/mol) | kind |
|---|---|---|
| CCSN(C=O)[C@@H]1C[C@H]1BN | 56 ± 3 | addition |
| CCSN(CO)C1C=C1BN | 139 ± 3 | addition |
| CCS/N=C/O[C@@H]1C[C@H]1BN | 203 ± 3 | addition |
| CCSNC(O)B(N)C1=CC1 | 236 ± 3 | addition |

C=C1COC(C)(C(=O)C=O)C1

| product | barrier (kJ/mol) | kind |
|---|---|---|
| C=C1COC(C)=C(C=O)OC1 | 194 ± 2 | [3,3] sigmatropic shift |
| CC12CC(=CO1)COCC2=O | 212 ± 2 |  |
| C=C1C=C(C)OC1.O=C=CO | 245 ± 2 |  |
| C=C(C)COC(=C)C(=O)C=O | 268 ± 2 |  |
| CC12C=C(COCC1=O)CO2 | 273 ± 2 |  |
| C[C@@]12C=C(CO1)C[C@H](O)C2=O | 296 ± 2 |  |

C=[O+][O-].CC(Cl)P(C)C

| product | barrier (kJ/mol) | kind |
|---|---|---|
| CC(Cl)P1(C)(C)COO1 | -26 ± 3 | [3+1] cycloaddition |

CNC(C)COSCCl

| product | barrier (kJ/mol) | kind |
|---|---|---|
| CNC(C)CO.S=CCl | 229 ± 3 |  |
| C=C(C)NC.OSCCl | 260 ± 3 |  |
| CNC1(C)CO1.SCCl | 264 ± 3 |  |
| C=CCOSCCl.CN | 296 ± 3 | loss of methylamine |

C=COC.ClCCCCl

| product | barrier (kJ/mol) | kind |
|---|---|---|
| COC(Cl)CCCCCl | 293 ± 3 |  |
| C=CCCl.COC(C)Cl | 326 ± 4 |  |
| CO[C@@H](C)[C@@H](Cl)CCCl | 350 ± 3 | addition |
| COC(C)C(CCl)CCl | 368 ± 9 | addition |
| COCCC(Cl)CCCl | 406 ± 3 | addition |

OCO/N=C\CCCl

| product | barrier (kJ/mol) | kind |
|---|---|---|
| C=O.[O-]/[NH+]=C\CCCl | 107 ± 2 | loss of formaldehyde |
| C=O.O/N=C\CCCl | 229 ± 2 | loss of formaldehyde |
| C=O.O=NCCCCl | 246 ± 3 | loss of formaldehyde |
| C=C/C=N\OCO.Cl | 263 ± 2 | loss of hydrogen chloride |
| [NH+]#CCCCl.[O-]CO | 341 ± 2 |  |

C1=CCSN=1.S=C1NNO1

| product | barrier (kJ/mol) | kind |
|---|---|---|
| C1=C(SC2=NNO2)NSC1 | -10 ± 9 | addition |
| C1=NSCC1SC1=NNO1 | -6 ± 9 | addition |